Lowest calculated barriers found (gas phase, no zero-point energy; products apart; closed-shell steps only; machine-learned potential)

**COC(=O)Cc1ccccc1**
→ COC(=O)[C@H]1[C@@H]2C=CC=C[C@@H]21: barrier 79.6 ± 2.1 kcal/mol, reaction energy 32.4 ± 0.5 kcal/mol
→ CO.O=C=Cc1ccccc1: barrier 80.2 ± 0.4 kcal/mol, reaction energy 38.7 ± 0.4 kcal/mol  (loss of methanol)
→ COC(=O)[C@@H]1[C@@H]2C=CC=C[C@@H]21: barrier 80.3 ± 2.1 kcal/mol, reaction energy 38.4 ± 0.5 kcal/mol
→ C=O.O=CCc1ccccc1: barrier 80.5 ± 0.4 kcal/mol, reaction energy 35.5 ± 0.5 kcal/mol  (loss of formaldehyde)
→ COC(=O)/C=C1\C=CC=CC1: barrier 89.9 ± 0.5 kcal/mol, reaction energy 28.2 ± 0.5 kcal/mol  ([1,3] hydrogen shift)
→ C=O.O[C]Cc1ccccc1: barrier 107.2 ± 0.4 kcal/mol, reaction energy 87.2 ± 0.4 kcal/mol  (loss of formaldehyde)

**C=CCCC(=O)OCN(C)C**
→ C=CC/C=C(/O)OCN(C)C: barrier 76.8 ± 0.8 kcal/mol, reaction energy 30.7 ± 0.8 kcal/mol  ([1,3] hydrogen shift)
→ CN(C)COC1(O)CC=CC1: barrier 83.0 ± 0.8 kcal/mol, reaction energy 11.2 ± 0.8 kcal/mol

**CCOC(=O)COO**
→ CCOC1(O)COO1: barrier 50.7 ± 0.4 kcal/mol, reaction energy 22.9 ± 0.3 kcal/mol
→ CCO.O=C1COO1: barrier 56.3 ± 0.3 kcal/mol, reaction energy 25.9 ± 0.3 kcal/mol  (loss of ethanol)
→ C=C.O=C(O)COO: barrier 58.5 ± 0.3 kcal/mol, reaction energy 18.7 ± 0.3 kcal/mol  (loss of ethylene)

**O=C(CBr)OCc1ccncc1**
→ C=C1C=CN=CC1OC(=O)CBr: barrier 58.9 ± 0.8 kcal/mol, reaction energy 30.2 ± 0.8 kcal/mol  ([3,3] sigmatropic shift)
→ BrC[C@@]12OCC3=C[C@@H](N=C[C@@H]31)O2: barrier 69.6 ± 0.9 kcal/mol, reaction energy 55.6 ± 0.9 kcal/mol
→ O/C(=C/Br)OCc1ccncc1: barrier 71.3 ± 0.8 kcal/mol, reaction energy 27.7 ± 0.8 kcal/mol  ([1,3] hydrogen shift)
→ Br/C=C1/OCC2(C=CN=CC2)O1: barrier 73.0 ± 0.8 kcal/mol, reaction energy 45.9 ± 0.8 kcal/mol
→ O[C@@]1(CBr)OC=C2C=CN=C[C@H]21: barrier 82.5 ± 0.9 kcal/mol, reaction energy 31.2 ± 0.8 kcal/mol

**CSCOC(=O)CN=[N+]=[N-]**
→ CSCOC(=O)C=N.N#N: barrier 42.2 ± 2.1 kcal/mol, reaction energy -51.4 ± 0.7 kcal/mol  (loss of nitrogen)
→ CSCOC(=O)/C=N\N=N: barrier 64.4 ± 0.7 kcal/mol, reaction energy 17.4 ± 0.7 kcal/mol  ([1,4] hydrogen shift)
→ C=N/N=N\C(=O)OCSC: barrier 65.5 ± 0.7 kcal/mol, reaction energy 18.6 ± 0.7 kcal/mol  ([1,4] shift of a group)
→ CSCON1N=NCC1=O: barrier 87.6 ± 0.7 kcal/mol, reaction energy 34.2 ± 0.7 kcal/mol

**NCCOC(=O)CCN**
→ C=CN.NCCC(=O)O: barrier 53.9 ± 0.6 kcal/mol, reaction energy 10.8 ± 0.6 kcal/mol
→ NCCC(=O)NCCO: barrier 54.7 ± 0.6 kcal/mol, reaction energy -2.3 ± 0.6 kcal/mol
→ NC/C=C(\O)OCCN: barrier 54.9 ± 0.6 kcal/mol, reaction energy 22.9 ± 0.6 kcal/mol
→ C=COC(=O)CCN.N: barrier 73.4 ± 0.7 kcal/mol, reaction energy 17.0 ± 0.6 kcal/mol  (loss of ammonia)
→ NCC=C=O.NCCO: barrier 78.6 ± 0.6 kcal/mol, reaction energy 41.0 ± 0.6 kcal/mol
→ C=N.COC(=O)CCN: barrier 84.3 ± 2.1 kcal/mol, reaction energy 24.0 ± 0.6 kcal/mol

**C#CCC(=O)OCCOC**
→ C#CCC(=O)O.C=COC: barrier 56.2 ± 0.4 kcal/mol, reaction energy 10.3 ± 0.4 kcal/mol
→ C#C/C=C(/O)OCCOC: barrier 68.0 ± 0.4 kcal/mol, reaction energy 21.2 ± 0.4 kcal/mol  ([1,3] hydrogen shift)
→ C#CC=C=O.COCCO: barrier 72.6 ± 0.4 kcal/mol, reaction energy 35.5 ± 0.4 kcal/mol
→ COCCOc1ccco1: barrier 76.1 ± 0.4 kcal/mol, reaction energy -11.3 ± 0.4 kcal/mol
→ C=C=CC(=O)OCCOC: barrier 82.4 ± 0.5 kcal/mol, reaction energy -3.2 ± 0.4 kcal/mol  ([1,3] shift of a group)
→ COCCOC1C=C=CO1: barrier 85.8 ± 0.4 kcal/mol, reaction energy 60.2 ± 0.4 kcal/mol

**C#CCOC(=O)CON=O**
→ C#CCOC(=O)C=O.N=O: barrier 42.1 ± 0.7 kcal/mol, reaction energy 17.5 ± 0.7 kcal/mol
→ C=C=COC(=O)CON=O: barrier 45.2 ± 0.7 kcal/mol, reaction energy 0.1 ± 0.7 kcal/mol  ([3,3] sigmatropic shift)
→ O=NOCC(=O)OC1=CC1: barrier 68.5 ± 0.7 kcal/mol, reaction energy 21.4 ± 0.7 kcal/mol
→ C#CCO/C(O)=C\ON=O: barrier 73.3 ± 0.7 kcal/mol, reaction energy 28.4 ± 0.7 kcal/mol  ([1,3] hydrogen shift)
→ O=NOCC1(O)C=C=CO1: barrier 98.6 ± 2.1 kcal/mol, reaction energy 45.0 ± 0.7 kcal/mol

**CC#CCC(=O)OC**
→ CC#C/C=C(/O)OC: barrier 68.3 ± 0.3 kcal/mol, reaction energy 21.6 ± 0.3 kcal/mol  ([1,3] hydrogen shift)
→ COc1ccc(C)o1: barrier 76.1 ± 0.3 kcal/mol, reaction energy -11.1 ± 0.3 kcal/mol
→ C=O.CC#CCC=O: barrier 82.5 ± 0.3 kcal/mol, reaction energy 34.5 ± 0.3 kcal/mol  (loss of formaldehyde)
→ COC1C=C=C(C)O1: barrier 85.7 ± 0.3 kcal/mol, reaction energy 56.5 ± 0.3 kcal/mol

**O=C(CCF)OC[SiH3]**
→ FCCC1OC[SiH2]O1: barrier 51.8 ± 0.6 kcal/mol, reaction energy -18.1 ± 0.6 kcal/mol
→ C=CC(=O)OC[SiH3].F: barrier 59.8 ± 0.6 kcal/mol, reaction energy 11.9 ± 0.6 kcal/mol  (loss of hydrogen fluoride)
→ C[SiH2]OC(=O)CCF: barrier 65.2 ± 0.6 kcal/mol, reaction energy -46.1 ± 0.6 kcal/mol
→ C=[SiH2].O=C(O)CCF: barrier 65.9 ± 0.6 kcal/mol, reaction energy 28.9 ± 0.6 kcal/mol
→ C1O[SiH2]1.O=CCCF: barrier 68.7 ± 0.6 kcal/mol, reaction energy 29.0 ± 0.6 kcal/mol
→ O/C(=C\CF)OC[SiH3]: barrier 73.1 ± 0.6 kcal/mol, reaction energy 24.7 ± 0.6 kcal/mol  ([1,3] hydrogen shift)
→ O=C[SiH3].O[C]CCF: barrier 103.8 ± 0.6 kcal/mol, reaction energy 91.7 ± 0.6 kcal/mol

**COC(=O)CC(=O)OCCC(=O)O**
→ C=CC(=O)O.COC(=O)CC(=O)O: barrier 47.0 ± 0.5 kcal/mol, reaction energy 15.5 ± 0.5 kcal/mol
→ COC(=O)C=C=O.O=C(O)CCO: barrier 71.4 ± 0.5 kcal/mol, reaction energy 32.7 ± 0.5 kcal/mol
→ C=O.O=C(O)CCOC(=O)C[C]O: barrier 108.2 ± 0.5 kcal/mol, reaction energy 85.0 ± 0.5 kcal/mol  (loss of formaldehyde)
→ COC(=O)CC(=O)OCCO.[C-]#[O+]: barrier 112.4 ± 0.5 kcal/mol, reaction energy 29.0 ± 0.5 kcal/mol  (loss of carbon monoxide)

**COP(=O)(OC)OCC(=O)OCC(N)=O**
→ COP(=O)(OC)O/C=C(\O)OCC(N)=O: barrier 54.3 ± 1.1 kcal/mol, reaction energy 26.1 ± 1.1 kcal/mol